Computed activation energies (gas phase, no zero-point energy; relative to separate molecules; closed-shell steps only)

Reactions of CC(=O)C(N)CCl
- CC(=O)CC(N)Cl: barrier 240 ± 2 kJ/mol
- C[C@@]1(O)N[C@@H]1CCl: barrier 256 ± 2 kJ/mol
- C=C(N)C(C)=O.Cl: barrier 258 ± 2 kJ/mol  (loss of hydrogen chloride)
- CC(=O)C([NH3+])[CH-]Cl: barrier 266 ± 2 kJ/mol  ([1,3] hydrogen shift)
- C[C@@]1(O)N[C@H]1CCl: barrier 269 ± 2 kJ/mol
- C/C(O)=C(\N)CCl: barrier 291 ± 2 kJ/mol  ([1,3] hydrogen shift)
- C=C(O)C(N)CCl: barrier 301 ± 2 kJ/mol  ([1,3] hydrogen shift)
- C[C@@]1(O)[C@H](N)[C@H]1Cl: barrier 313 ± 2 kJ/mol
- C.N=CCCl.[C-]#[O+]: barrier 360 ± 2 kJ/mol
- CC(=O)C=N.CCl: barrier 453 ± 2 kJ/mol  (loss of chloromethane)
Reactions of NCCc1ccccc1
- C=Cc1ccccc1.N: barrier 275 ± 3 kJ/mol  (loss of ammonia)
- C=C1C=CC=CC1.C=N: barrier 285 ± 3 kJ/mol
- C1=CCC2NCCC2=C1: barrier 342 ± 3 kJ/mol
- C1=C[C@@H]2CCN[C@H]2C=C1: barrier 371 ± 3 kJ/mol
- NC1CC12C=CCC=C2: barrier 371 ± 3 kJ/mol
- C1=CCC2(C=C1)CCN2: barrier 378 ± 3 kJ/mol
- NCC=C1C=CCC=C1: barrier 410 ± 3 kJ/mol  ([1,5] hydrogen shift)
- C=N.Cc1ccccc1: barrier 426 ± 3 kJ/mol
- C1=CC2CC=C1CCN2: barrier 493 ± 3 kJ/mol
Reactions of C#CC[C@@H]1C[C@H]1S
- C#CCC(C)C=S: barrier 247 ± 2 kJ/mol
- C#CCCCC=S: barrier 250 ± 2 kJ/mol
- C=C=C.SC1=CC1: barrier 294 ± 2 kJ/mol
- C=C=C.SC1C=C1: barrier 302 ± 2 kJ/mol
- C=C1C[C@@H]2C[C@]12S: barrier 372 ± 9 kJ/mol
Reactions of C[C@@H]1C[C@H]1c1ccccc1
- C/C=C/Cc1ccccc1: barrier 269 ± 9 kJ/mol
- CC(C)=Cc1ccccc1: barrier 284 ± 9 kJ/mol
- C=CC/C=C1\C=CC=CC1: barrier 321 ± 2 kJ/mol
- C=C(C)/C=C1/C=CC=CC1: barrier 332 ± 2 kJ/mol
Reactions of F[C@@H]1CNC[C@@H]1N=S
- C=NCC(F)/C=N\S: barrier 108 ± 9 kJ/mol
- FC1CNC/C1=N/S: barrier 218 ± 9 kJ/mol  ([1,3] hydrogen shift)
- F.S=NC1C=CNC1: barrier 268 ± 9 kJ/mol  (loss of hydrogen fluoride)
Reactions of CC1=C=N/C(=C(/C)O)CC1S
- C/C(O)=C1\C[C@@H]([S-])[C@H](C)C#[N+]1: barrier 174 ± 3 kJ/mol  ([1,3] hydrogen shift)
Reactions of NC/C(S)=C/Cl.S=C=NC1CC1
- S/C(=C\Cl)CN/C(S)=N\C1CC1: barrier 138 ± 4 kJ/mol  (addition)
- NCC(=S)C(Cl)S/C=N/C1CC1: barrier 174 ± 4 kJ/mol  (addition)
Reactions of C=C1O[BH2-][N+](C(C)NN)=C1C
- CC1=C(C)N(C(C)NN)BO1: barrier 249 ± 3 kJ/mol  ([1,4] hydrogen shift)
Reactions of C=C1C[C@@H](SC)[C@@H]1O
- C=C1C=C(SC)C1.O: barrier 300 ± 2 kJ/mol  (loss of water)
- C=C(C=O)CCSC: barrier 327 ± 2 kJ/mol
- C[C@]12CS[C@H](C1)[C@@H]2O: barrier 395 ± 2 kJ/mol
Reactions of NCC1OC(=S)N(N)P1
- NCC1OC(=S)N([NH3+])[P-]1: barrier 223 ± 3 kJ/mol  ([1,3] hydrogen shift)
- NCC1[OH+]C(=S)N(N)[P-]1: barrier 280 ± 3 kJ/mol  (hydrogen shift)
- NC[C@@H]1O[C@@H]([S-])[N+](N)=P1: barrier 296 ± 9 kJ/mol  (hydrogen shift)
- NCC(OC=S)/P=N/N: barrier 299 ± 9 kJ/mol
- C=N.NN1PCOC1=S: barrier 345 ± 9 kJ/mol
Reactions of NB1C/C1=C/S.OC#CC1=NC1
- NB1C[C@@H]1[C@H](S)C(=C=O)C1=NC1: barrier 6 ± 4 kJ/mol  (addition)
Reactions of CN(/C=N/C=O)C(C)(O)O
- C/N=C/NC=O.CC(=O)O: barrier 41 ± 3 kJ/mol  (loss of acetic acid)
- CC(=O)N(C)/C=N/C=O.O: barrier 187 ± 3 kJ/mol  (loss of water)
- CC(=O)O.CN/C=N/C=O: barrier 206 ± 3 kJ/mol  (loss of acetic acid)
- CN(C=N)C(C)(O)O.[C-]#[O+]: barrier 342 ± 3 kJ/mol  (loss of carbon monoxide)
- C.CN(/C=N/C=O)C(=O)O: barrier 345 ± 3 kJ/mol  (loss of methane)